Isomers, calculated energies in kcal/mol (gas phase, no zero-point energy; best shapes found; from a machine-learned potential)

CC/C=C1\CCN=C1SC < CCC#C/C(=N\CC)SC < C/C=N/C(=C=CCC)SC < CCC=C=C(SC)N1CC1
0.0, 32.4 ± 0.7, 36.9 ± 0.7, 56.6 ± 0.7

O=C1OCC(O)=NS1 < O=C1OCSN=C1O < COC(=O)C(=O)N=S < O=C1OCC1(O)N=S < O=C=[O+]C/C(O)=N/[S-]
0.0, 7.3 ± 2.1, 37.7 ± 2.1, 41.8 ± 2.1, 65.7 ± 2.1

C=N[C@@H](O)[C@](C)(F)Br < CN1C[C@H](Br)[C@]1(O)F < CNCC(F)(Br)C=O < CN1C[C@@](F)(Br)[C@@H]1O
0.0, 2.5 ± 0.6, 4.1 ± 0.6, 10.8 ± 0.6

CC1=C(N)C=CC1C < CCC1(C)C=CC1=N < C=CC1(C)CC=C1N < C[C@@H]1[C@H]2C=C(N)[C@@]12C
0.0, 24.0 ± 0.6, 26.9 ± 0.6, 43.4 ± 0.6

CC1(C)OCCCO1 < C=CCOC(C)(C)O < CC1COCCCO1 < C=C(C)OCCCO
0.0, 10.6 ± 0.3, 11.8 ± 0.3, 15.3 ± 0.3

NN(/C=C/CSS[SiH3])CS < N/[N+](=C\CCSS[SiH3])C[S-] < N/[N+](=C/CCSS[SiH3])C[S-]
0.0, 13.6 ± 0.7, 15.8 ± 0.7